Calculated reactions (electronic energies, gas phase; relative to separate molecules; closed-shell steps only; from a machine-learned potential)

**CC(ON)C1=CCCCN1**

| product | barrier (kcal/mol) | kind |
|---|---|---|
| CC(O[NH-])C1=[NH+]CCCC1 | 53.7 ± 2.1 | [1,5] hydrogen shift |
| C[C@H]1ON[C@]12CCCCN2 | 58.8 ± 0.7 |  |
| CC(ON)C1=CC[CH-]C[NH2+]1 | 80.3 ± 0.7 | hydrogen shift |

**C[Si](C)(C)c1cccc([O-])c1**

| product | barrier (kcal/mol) | kind |
|---|---|---|
| C[Si](C)(C)C1[C-]=CC=CC1=O | 52.1 ± 0.8 | [1,2] shift of a group |
| [CH2-][Si](C)(C)c1cccc(O)c1 | 71.0 ± 0.8 | hydrogen shift |
| C[Si](C)(C)c1[c-]ccc(O)c1 | 146.1 ± 2.2 | [1,5] hydrogen shift |

**CC1(O)C=C1.OPC1CCC1**

| product | barrier (kcal/mol) | kind |
|---|---|---|
| C[C@]1(O)C[C@H]1OPC1CCC1 | 48.8 ± 0.8 | addition |

**CCC1N(O)CP1C**

| product | barrier (kcal/mol) | kind |
|---|---|---|
| CCC(O)N1CP1C | 50.2 ± 0.7 |  |
| CCC1=NCP1C.O | 58.5 ± 0.6 | loss of water |
| CCC1N(CO)P1C | 59.9 ± 0.7 |  |
| CCC1N=CP1C.O | 64.1 ± 0.6 | loss of water |
| CCCP(C)CN=O | 95.2 ± 0.6 |  |
| CCC(N=O)P(C)C | 98.2 ± 0.6 |  |

**C#CC1=CCB(C)C(Cl)O1**

| product | barrier (kcal/mol) | kind |
|---|---|---|
| C#CC1=CCB(C(C)Cl)O1 | 35.6 ± 0.7 |  |

**OCC1C=C(O)N[SiH2]1**

| product | barrier (kcal/mol) | kind |
|---|---|---|
| O[C@]12C[C@H](CO1)[SiH2]N2 | 43.2 ± 0.6 |  |
| N[SiH2]C(C=C=O)CO | 45.8 ± 0.6 |  |
| O=C1CC(CO)[SiH2]N1 | 46.6 ± 0.6 | [1,3] hydrogen shift |
| C=O.OC1C=C[SiH2]N1 | 57.6 ± 0.6 | loss of formaldehyde |
| OCC1CC(O)=N[SiH2]1 | 79.5 ± 0.6 |  |